Calculated reaction path (gas phase, no zero-point energy; ±0.5 kcal/mol)

C=C1[SiH2][C@H]1[C@H](N)F → C=C(/C=C\N)[SiH2]F

Reactant (Å):
C -1.346 -0.497 1.593
C -0.379 -0.837 0.747
Si 0.599 -1.943 -0.308
C 0.820 -0.136 0.126
C 0.563 0.966 -0.868
N -0.116 2.060 -0.284
F -0.183 0.425 -1.947
H -1.410 0.500 2.017
H -2.098 -1.210 1.901
H 1.492 -2.917 0.336
H 0.122 -2.341 -1.634
H 1.601 0.129 0.833
H 1.494 1.312 -1.314
H -0.293 2.788 -0.962
H -0.995 1.759 0.113

Transition state (Å), 17.2 kcal/mol above it:
C -1.137 -0.446 1.858
C -0.351 -0.645 0.802
Si 0.416 -1.626 -0.530
C 0.897 0.050 0.311
C 0.647 1.038 -0.740
N -0.407 1.873 -0.640
F 0.237 -0.132 -1.941
H -0.971 0.382 2.540
H -1.959 -1.113 2.081
H 1.323 -2.622 0.092
H -0.235 -2.346 -1.637
H 1.733 0.240 0.973
H 1.503 1.450 -1.256
H -0.629 2.446 -1.435
H -1.198 1.511 -0.131

Product (Å), at -66.2 kcal/mol:
C -1.264 -0.423 0.877
C -0.098 -0.617 0.225
Si 0.117 -2.207 -0.698
C 1.007 0.345 0.214
C 0.890 1.687 0.173
N -0.282 2.421 0.230
F 0.295 -1.926 -2.257
H -1.436 0.437 1.512
H -2.058 -1.157 0.828
H 1.335 -2.910 -0.258
H -1.079 -3.045 -0.519
H 2.014 -0.048 0.146
H 1.786 2.288 0.112
H -0.238 3.307 -0.244
H -1.120 1.905 0.008

Changing bonds at start, saddle and product (Å; atoms numbered as listed): Si3-C4 1.87, 1.94, 2.85; C5-F7 1.42, 1.73, 4.39; Si3-F7 2.98, 2.06, 1.59